Calculated reaction path (gas phase, no zero-point energy; ±0.03 eV)

C[C@]1(F)[C@H](N)N(O)[C@@H]2O[C@@]21F → C[C@]1(F)[C@@H]2[NH2+][C@@H](N2O)[C@@]1([O-])F ([1,5] shift of a group)

Start (Å)
C 0.017 -1.558 1.395
C 0.586 -0.337 0.727
F 1.534 0.232 1.574
C -0.436 0.776 0.355
N -1.749 0.352 -0.037
N 0.273 1.496 -0.738
O -0.600 2.213 -1.589
C 1.028 0.552 -1.448
O 0.384 -0.790 -1.644
C 1.273 -0.582 -0.595
F 2.386 -1.325 -0.587
H 0.835 -2.208 1.701
H -0.553 -1.273 2.277
H -0.629 -2.102 0.711
H -0.528 1.441 1.212
H -2.295 0.062 0.758
H -1.716 -0.384 -0.727
H -0.368 3.127 -1.412
H 1.641 0.872 -2.273

Saddle point (Å), 2.04 eV above the start
C -0.042 -1.677 1.395
C 0.562 -0.478 0.720
F 1.569 0.020 1.523
C -0.377 0.698 0.451
N -1.295 0.266 -0.635
N 0.480 1.570 -0.388
O -0.242 2.731 -0.781
C 0.570 0.644 -1.377
O 0.525 -1.750 -1.349
C 1.007 -0.743 -0.782
F 2.438 -0.586 -0.841
H 0.740 -2.421 1.524
H -0.443 -1.402 2.370
H -0.813 -2.134 0.780
H -0.810 1.200 1.312
H -2.014 0.945 -0.846
H -1.652 -0.679 -0.569
H 0.290 3.449 -0.425
H 0.593 0.912 -2.426

Product (Å), 1.41 eV from the start
C -0.031 -1.641 1.501
C 0.569 -0.473 0.770
F 1.615 0.028 1.514
C -0.370 0.708 0.495
N -1.047 0.300 -0.825
N 0.512 1.626 -0.264
O -0.349 2.731 -0.650
C 0.358 0.608 -1.322
O 0.304 -1.746 -1.256
C 0.940 -0.749 -0.753
F 2.319 -0.728 -0.917
H 0.722 -2.421 1.584
H -0.341 -1.333 2.499
H -0.873 -2.058 0.955
H -1.005 1.127 1.266
H -1.769 0.946 -1.121
H -1.176 -0.724 -1.000
H 0.209 3.490 -0.459
H 0.496 0.875 -2.361

Changing bonds at start, saddle and product (Å; atoms numbered as listed): C8-O9 1.50, 2.39, 2.36; N5-C8 3.12, 2.04, 1.52